Halogen transfer: 12 computed examples (gas phase, no zero-point energy; relative to the pair in contact; products in contact; ±0.7 kcal/mol)

barrier, reaction energy in kcal/mol
- CC#[O+].O=C(F)CC1CC1 → CC(=O)F.[O+]#CCC1CC1: 11.7, -4.8
- C=[O+]C.CCC(=O)F → CCC#[O+].COCF: 11.8, 5.2
- C=[O+]C.CN(C)CC(=O)F → CN(C)CC#[O+].COCF: 11.9, 4.5
- C=CCC(=O)F.CC#[O+] → C=CCC#[O+].CC(=O)F: 13.0, -2.7
- C=[O+]C.CC(=O)F → CC#[O+].COCF: 13.4, 7.5
- CC#[O+].O=C(F)Cc1ccc(Cl)cc1 → CC(=O)F.[O+]#CCc1ccc(Cl)cc1: 13.5, -3.4
- CC#[O+].O=C(F)Cc1ccco1 → CC(=O)F.[O+]#CCc1ccco1: 13.9, -2.2
- CC#[O+].O=C(F)CS → CC(=O)F.[O+]#CCS: 15.3, 2.9
- CC#[O+].CC(=O)CC(=O)F → CC(=O)CC#[O+].CC(=O)F: 17.8, 4.9
- C=[O+]C.CS(=O)(=O)CC(=O)F → COCF.CS(=O)(=O)CC#[O+]: 24.7, 20.1
- CC#[O+].N#CCC(=O)F → CC(=O)F.N#CCC#[O+]: 25.1, 16.1
- CC#[O+].O=C(F)CC(F)(F)F → CC(=O)F.O=C(F)C[C+](F)F: 34.2, 33.9